Easiest reactions found, calculated (gas phase, electronic energies; reactants and products apart; closed-shell steps only; from a machine-learned potential)

{
 "reactant": "C=C(CO)NC.OC/C(O)=N\\S",
 "reactions_kcal_mol": [
  {
   "product": "CNC(CO)CN(S)C(=O)CO",
   "barrier": 39.8,
   "reaction_energy": -27.4,
   "error": 0.8,
   "type": "addition"
  }
 ]
}

* * *

{
 "reactant": "C[BH-]1C(CCSN)[S+]1N",
 "reactions_kcal_mol": [
  {
   "product": "CBC(CCSN)[NH2+][S-]",
   "barrier": 58.5,
   "reaction_energy": 18.3,
   "error": 2.1
  },
  {
   "product": "C[BH-]1C(CC=S)[S+]1N.N",
   "barrier": 60.6,
   "reaction_energy": 10.7,
   "error": 0.6,
   "type": "loss of ammonia"
  },
  {
   "product": "C=CC1[BH-](C)[S+]1N.NS",
   "barrier": 63.4,
   "reaction_energy": 26.5,
   "error": 0.7
  },
  {
   "product": "C[BH-](CCCSN)[S+]=N",
   "barrier": 65.1,
   "reaction_energy": 28.5,
   "error": 2.1
  },
  {
   "product": "C[B-]12N[S+]1C2CCSN.[H][H]",
   "barrier": 68.8,
   "reaction_energy": 17.8,
   "error": 0.6,
   "type": "loss of hydrogen"
  },
  {
   "product": "CSC(BN)CCSN",
   "barrier": 82.5,
   "reaction_energy": -35.9,
   "error": 0.7
  }
 ]
}